Isomers by computed energy, kcal/mol (electronic energies, gas phase; best shapes found)

isomer,energy
CCC1=CC=CCO1,0
C=C/C=C\C(=O)CC,0
C/C=C1\C=CCCO1,1 ± 1
CCC/C=C\C=C=O,7 ± 1
C=C/C=C\C(O)=C\C,10 ± 1
CC[C@@]12CC=C[C@@H]1O2,10 ± 1
C=C=C/C=C(\O)CC,20 ± 1
C/C=C\[C@@H]1C(=O)[C@@H]1C,27 ± 1

isomer,energy
C=C1CC(C)CP1,0
C/C=C/P=C(C)C,13 ± 1
C=CC1PC1(C)C,16 ± 1
C=C(C)P/C=C/C,17 ± 1

isomer,energy
CC1CCC(=O)[SiH2]O1,0
C/C=C/CC(=O)[SiH2]O,7 ± 1
C=CCCC(=O)[SiH2]O,9 ± 1
C=CC(C)O[SiH2]C=O,26 ± 1
CC1CCC(O)=[SiH]O1,32 ± 1
CC(CCC=O)[O+]=[SiH-],32 ± 1

isomer,energy
CCC1=CC(C)C1=O,0
CCC#CC(C)C=O,14 ± 1
CCC1=CC(C)=C1O,48 ± 1
CCC1=C2[C@@H](C)[C@@]12O,52 ± 1
CC=C=C([C]O)CC,63 ± 1

isomer,energy
O=C1CNSC=C1O,0
O=C[C@@]12CNS[C@@H]1O2,25 ± 1
OC1=C2CNSC1O2,70 ± 1
[O-]C1=C2CN[SH+]C1O2,107 ± 1

isomer,energy
N#C/C(Br)=C1\CO1,0
O=C1CN=C=C1Br,26 ± 2
[O-]C1=C[N+]#CC1Br,32 ± 2